Lowest calculated barriers found (gas phase, no zero-point energy; reactants and products apart; closed-shell steps only)

CNCNC=S.OSc1cc(=S)oo1
1. CNCNC(S)OSc1cc(=S)oo1; barrier 74 ± 4 kJ/mol; ΔE -10 ± 4 kJ/mol  (addition)
2. CNC/N=C\SSC1C=C(SO)OO1; barrier 245 ± 4 kJ/mol; ΔE +24 ± 4 kJ/mol  (addition)

* * *

C=C1CNC1CF
1. C=C1CNC1=C.F; barrier 270 ± 2 kJ/mol; ΔE +28 ± 2 kJ/mol  (loss of hydrogen fluoride)
2. C=C(/C=C/F)CN; barrier 288 ± 2 kJ/mol; ΔE -53 ± 2 kJ/mol
3. C=C1CNC(F)C1; barrier 327 ± 2 kJ/mol; ΔE -128 ± 2 kJ/mol
4. C=CNCC(=C)F; barrier 334 ± 2 kJ/mol; ΔE -43 ± 2 kJ/mol
5. C[C@]12CN1[C@H]2CF; barrier 339 ± 2 kJ/mol; ΔE +58 ± 2 kJ/mol

* * *

C=C(C)C(CC)(CN)C[SiH3]
1. C=N.CCC(C[SiH3])=C(C)C; barrier 217 ± 3 kJ/mol; ΔE +81 ± 3 kJ/mol
2. C.C#CC(CC)(CN)C[SiH3]; barrier 494 ± 3 kJ/mol; ΔE +138 ± 3 kJ/mol  (loss of methane)

* * *

C=P.SCCCl
1. CPSCCCl; barrier 120 ± 2 kJ/mol; ΔE -166 ± 2 kJ/mol  (addition)
2. PCSCCCl; barrier 147 ± 2 kJ/mol; ΔE -98 ± 2 kJ/mol  (addition)
3. C=PSCCCl.[H][H]; barrier 220 ± 2 kJ/mol; ΔE -19 ± 2 kJ/mol
4. SCCCPCl; barrier 248 ± 9 kJ/mol; ΔE -179 ± 2 kJ/mol
5. CPC(Cl)CS; barrier 291 ± 2 kJ/mol; ΔE -120 ± 2 kJ/mol  (addition)

* * *

CC(C)(C)C(Cl)CO
1. CC(C)(C)/C=C/O.Cl; barrier 235 ± 2 kJ/mol; ΔE +70 ± 2 kJ/mol  (loss of hydrogen chloride)
2. CC(CO)C(C)(C)Cl; barrier 243 ± 2 kJ/mol; ΔE +3 ± 2 kJ/mol
3. CC(C)(C)/C=C\O.Cl; barrier 243 ± 2 kJ/mol; ΔE +77 ± 2 kJ/mol  (loss of hydrogen chloride)
4. CC(C)(C)CC=O.Cl; barrier 250 ± 2 kJ/mol; ΔE +36 ± 2 kJ/mol  (loss of hydrogen chloride)
5. CC(C)(C)C(O)CCl; barrier 254 ± 2 kJ/mol; ΔE -4 ± 2 kJ/mol
6. C=C(Cl)C(C)(C)C.O; barrier 310 ± 2 kJ/mol; ΔE +50 ± 2 kJ/mol  (loss of water)
7. C=O.CC(C)(C)CCl; barrier 399 ± 2 kJ/mol; ΔE +83 ± 2 kJ/mol  (loss of formaldehyde)
8. CC(C)(C)C(Cl)C=O.[H][H]; barrier 399 ± 2 kJ/mol; ΔE +113 ± 2 kJ/mol  (loss of hydrogen)
9. C.C=O.CC(C)=CCl; barrier 407 ± 2 kJ/mol; ΔE +168 ± 2 kJ/mol
10. CC1(C)CCC1Cl.O; barrier 413 ± 3 kJ/mol; ΔE +58 ± 2 kJ/mol  (loss of water)
11. C=C(C)C.OCCCl; barrier 451 ± 2 kJ/mol; ΔE +101 ± 2 kJ/mol
12. CC(C)(C)CC(O)Cl; barrier 469 ± 2 kJ/mol; ΔE -7 ± 2 kJ/mol

* * *

CCC1=CCC=CO1
1. C#CCC.C=CC=O; barrier 297 ± 1 kJ/mol; ΔE +192 ± 1 kJ/mol  (retro-[4+2] cycloaddition)
2. CC[C@]12C=CC[C@H]1O2; barrier 327 ± 1 kJ/mol; ΔE +51 ± 1 kJ/mol
3. C/C=C1\OC[C@H]2C[C@@H]12; barrier 353 ± 2 kJ/mol; ΔE +49 ± 1 kJ/mol
4. CC=C=CC/C=C\O; barrier 356 ± 2 kJ/mol; ΔE +125 ± 1 kJ/mol